Calculated reactions (gas phase, no zero-point energy; relative to separate molecules; closed-shell steps only; machine-learned potential)

CCC1=C(ON)C(C)NC1
* C=C(CC)C(ON)C(C)=N, barrier 311 ± 3 kJ/mol
* CCC1=C([NH2+][O-])C(C)NC1, barrier 321 ± 9 kJ/mol
* C.CCc1c[nH]cc1ON, barrier 331 ± 3 kJ/mol
* C/C=N/C/C(=C/ON)CC, barrier 339 ± 3 kJ/mol

C=C1C=COCC1C=O
* CC1=CCOC=C1.[C-]#[O+], barrier 198 ± 2 kJ/mol
* C=C=CC=O.C=CC=O, barrier 267 ± 2 kJ/mol
* C=C1C=COC/C1=C\O, barrier 281 ± 2 kJ/mol
* CC1=C(C=O)COC=C1, barrier 290 ± 2 kJ/mol
* C1=C2CO[C@H]3[C@@H]1OC[C@@H]23, barrier 315 ± 2 kJ/mol
* C=C(C=O)C(=C)CC=O, barrier 328 ± 2 kJ/mol
* O=C1CC2=CCOCC12, barrier 363 ± 2 kJ/mol

C=C(/C=C/C)C(C)C(Cl)=C=S
* C/C=C/[C@]12CC(=S)[C@@]1(Cl)[C@H]2C, barrier 77 ± 3 kJ/mol
* C=C(/C=C/C)/C(C)=C(\Cl)C=S, barrier 242 ± 3 kJ/mol

CCC1=C(CSS)C1F
* CCC1C(F)C12CS2=S, barrier 115 ± 3 kJ/mol
* CCC1=CC1(F)CSS, barrier 185 ± 3 kJ/mol
* CCC1=CC/1=C\SS.F, barrier 202 ± 3 kJ/mol
* C/C=C1C=C/1CSS.F, barrier 215 ± 3 kJ/mol
* CCC1=C(C=S)C1F.S, barrier 285 ± 3 kJ/mol

ClC#CN1C=C2OC2C1
* [O-]C1=CC[N+](C#CCl)=C1, barrier 32 ± 3 kJ/mol

CC1=C[C@H](C)CS[C@H]1S
* C/C(C=S)=C/C(C)CS, barrier 170 ± 3 kJ/mol
* CC1=CC(C)C[SH+]C1[S-], barrier 173 ± 3 kJ/mol
* CC1=CSCC(C)=C1.S, barrier 221 ± 3 kJ/mol
* C/C=C/C(C)=C\S.C=S, barrier 232 ± 3 kJ/mol
* C[C@@H]1CS[C@H]2S[C@@]2(C)C1, barrier 233 ± 3 kJ/mol
* C.CC1=C(S)SCC=C1, barrier 345 ± 3 kJ/mol

CCC(=S)N(C)C#N
* C/C=C(\S)N(C)C#N, barrier 268 ± 2 kJ/mol
* CC=C=S.CN=C=N, barrier 296 ± 2 kJ/mol
* C#N.C/N=C1\SC1C, barrier 313 ± 2 kJ/mol
* CC=C=S.CNC#N, barrier 344 ± 2 kJ/mol
* C#N.C=NC(=S)CC, barrier 360 ± 9 kJ/mol
* CC1C(=N)N(C)C1=S, barrier 370 ± 3 kJ/mol
* CCC(=S)N1CC1=N, barrier 468 ± 2 kJ/mol

NCOC(=C=O)CBr
* C=C(OCN)C(=O)Br, barrier 118 ± 2 kJ/mol
* OC1=C(CBr)OCN1, barrier 146 ± 3 kJ/mol
* C=N.O=CC(=O)CBr, barrier 165 ± 2 kJ/mol
* C=N.O=C=C(O)CBr, barrier 187 ± 2 kJ/mol
* O=C1NCOC1CBr, barrier 209 ± 2 kJ/mol

BN(C(=C)O)C(=S)C(C)F
* CC(F)C(=S)[NH+]1[BH2-]CC1=O, barrier 221 ± 3 kJ/mol
* C/C(F)=C1/S[BH2-]/[N+]1=C(/C)O, barrier 225 ± 3 kJ/mol
* BN(C(C)=O)C(=S)C(C)F, barrier 230 ± 3 kJ/mol
* BN(C(=C)O)/C(S)=C(/C)F, barrier 250 ± 3 kJ/mol
* BNC(=S)C(C)F.C=C=O, barrier 254 ± 3 kJ/mol

C=NC(C)CC.CSC(C)=O
* C=C(OCNC(C)CC)SC, barrier 135 ± 3 kJ/mol
* CC/C(C)=N\COC(C)SC, barrier 215 ± 3 kJ/mol
* C=N[C@H](CC)C[C@](C)(O)SC, barrier 381 ± 3 kJ/mol

OC1(OOOF)CSC1
* O=C1CSC1.O=[O+]O.[F-], barrier 199 ± 3 kJ/mol

CCN(CCBr)C(C)OC
* C=O.CCN(CC)CCBr, barrier 253 ± 3 kJ/mol
* CC[NH+](C[CH-]Br)C(C)OC, barrier 261 ± 3 kJ/mol
* C=CBr.CCNC(C)OC, barrier 285 ± 3 kJ/mol
* C=O.C[CH-][NH+](CC)CCBr, barrier 350 ± 3 kJ/mol
* CCCN(CCBr)C(C)O, barrier 455 ± 9 kJ/mol